Easiest reactions found, calculated (electronic energies, gas phase; reactants and products apart)

Start: C=C([C@@H](N)O)[C@H](S)SCN

| product | reaction energy (eV) | barrier (eV) |
|---|---|---|
| C/C(=C/S)C(N)O.NC=S | 0.09 ± 0.03 | 1.69 ± 0.03 |
| C=C(C=S)C(N)O.NCS | 0.66 ± 0.03 | 1.73 ± 0.03 |
| C=C(C=O)C(S)SCN.N | 0.41 ± 0.03 | 1.76 ± 0.03 |
| C[C@]1([C@@H](N)O)S[C@@H]1SCN | -0.40 ± 0.03 | 2.12 ± 0.03 |
| C=C(C=N)C(S)SCN.O | 0.47 ± 0.03 | 2.22 ± 0.03 |
| C=CC(N)O.NCSC=S | 0.59 ± 0.03 | 3.48 ± 0.03 |

Start: C=CC#C[C@H](OC)[C@H](C)S

| product | reaction energy (eV) | barrier (eV) |
|---|---|---|
| C=CC=C=CC(C)S.C=O | 0.36 ± 0.03 | 2.12 ± 0.03 |
| C=CC=C=COC.CC=S | 0.92 ± 0.03 | 2.17 ± 0.03 |
| CC=C=C=C(OC)C(C)S | 0.04 ± 0.03 | 3.06 ± 0.03 |
| C=CC#CC(C=C)OC.S | 1.03 ± 0.03 | 3.06 ± 0.03 |
| CC=C=C1[C@H](OC)[C@]1(C)S | 0.71 ± 0.03 | 3.15 ± 0.03 |
| CO[C@H]1C=C=CCC[C@@H]1S | -0.15 ± 0.03 | 5.15 ± 0.03 |

Start: O=C(F)N1OO1

| product | reaction energy (eV) | barrier (eV) |
|---|---|---|
| O=C(F)[N+](=O)[O-] | -3.05 ± 0.02 | 0.81 ± 0.10 |

Start: CC1(P)NCS1.F/C=C\CNS

| product | reaction energy (eV) | barrier (eV) |
|---|---|---|
| C[C@]1(P[C@H](F)CCNS)NCS1 | -1.08 ± 0.04 | 2.30 ± 0.04 |
| C[C@]1(P)SCN1[C@H](CF)CNS | -0.92 ± 0.04 | 2.40 ± 0.04 |

Start: C#C/C=C1\CCC1Br

| product | reaction energy (eV) | barrier (eV) |
|---|---|---|
| C=C=CC1=CCC1Br | -0.01 ± 0.02 | 2.08 ± 0.03 |
| Br.C#C/C=C1/C=CC1 | 1.01 ± 0.03 | 2.30 ± 0.09 |
| BrC=C=CC1=CCC1 | 0.17 ± 0.02 | 2.49 ± 0.09 |
| C=C=C[C@]12C[C@H]1[C@@H]2Br | 0.92 ± 0.02 | 3.66 ± 0.02 |

Start: C[C@@H]1[C@@]2(C)O[C@@]12S

| product | reaction energy (eV) | barrier (eV) |
|---|---|---|
| C/C=C(/S)C(C)=O | -2.33 ± 0.02 | 0.70 ± 0.02 |
| C/C=C(/C)C(=O)S | -2.59 ± 0.02 | 0.92 ± 0.02 |
| C[C@H]1C(=S)[C@]1(C)O | -1.07 ± 0.02 | 1.57 ± 0.02 |

Start: CP(CF)/C(Cl)=C\N

| product | reaction energy (eV) | barrier (eV) |
|---|---|---|
| C[PH](CF)=C(Cl)C=N | 1.24 ± 0.03 | 1.76 ± 0.02 |
| CP(CF)C(Cl)C=N | 0.09 ± 0.02 | 2.65 ± 0.02 |
| CC/P=C(/Cl)C=N.F | 0.69 ± 0.02 | 2.67 ± 0.02 |
| C/P=C(\Cl)C=N.CF | 1.01 ± 0.02 | 2.82 ± 0.03 |
| C.N=C/C(Cl)=P/CF | 1.09 ± 0.02 | 2.83 ± 0.02 |
| C.N=C/C(Cl)=P\CF | 1.31 ± 0.02 | 3.09 ± 0.02 |
| CP1C[C@]1(Cl)[C@@H](N)F | -0.17 ± 0.02 | 3.14 ± 0.02 |
| C=P/C(Cl)=C\N.CF | 1.16 ± 0.02 | 3.17 ± 0.09 |

Start: C=C(SC)C1(C)NCO1

| product | reaction energy (eV) | barrier (eV) |
|---|---|---|
| C=C(SC)C(C)=N.C=O | 0.03 ± 0.03 | 1.49 ± 0.03 |
| C=C(SC)C(C)=O.C=N | -0.05 ± 0.03 | 1.86 ± 0.03 |
| CS/C(C)=C(\C)OC=N | -0.84 ± 0.03 | 2.35 ± 0.03 |

Start: [SiH3]C1NN1

| product | reaction energy (eV) | barrier (eV) |
|---|---|---|
| N=CN[SiH3] | -2.67 ± 0.01 | 1.72 ± 0.09 |
| [NH-]/[NH+]=C\[SiH3] | -0.03 ± 0.01 | 1.91 ± 0.01 |
| NC1N[SiH2]1 | -1.27 ± 0.01 | 2.94 ± 0.09 |

Start: CC(C)(Cl)C1CCO1

| product | reaction energy (eV) | barrier (eV) |
|---|---|---|
| CC1(C)OCCC1Cl | -0.76 ± 0.02 | 2.10 ± 0.02 |
| C=C(C)C1CCO1.Cl | 0.97 ± 0.02 | 2.36 ± 0.03 |
| C=C.CC(C)(Cl)C=O | 0.40 ± 0.02 | 2.88 ± 0.02 |
| C=CC(C)(C)Cl.C=O | 0.61 ± 0.02 | 3.01 ± 0.02 |
| C[C@H](CCl)[C@H]1CCO1 | 0.21 ± 0.02 | 3.10 ± 0.03 |
| CC(C)(Cl)/C=C/CO | -0.23 ± 0.02 | 3.88 ± 0.02 |
| CC(C)(Cl)C1[CH-]C[OH+]1 | 3.74 ± 0.03 | 3.94 ± 0.02 |

Start: C=C(C)C(=NN)C(=C)C

| product | reaction energy (eV) | barrier (eV) |
|---|---|---|
| C=C(C)C(N=N)=C(C)C | 0.49 ± 0.03 | 1.51 ± 0.03 |
| C.C=C=C(N=N)C(=C)C | 1.88 ± 0.03 | 3.74 ± 0.03 |

Start: N=C(CCl)O/C=C/O

| product | reaction energy (eV) | barrier (eV) |
|---|---|---|
| N#CCCl.O=CCO | 0.10 ± 0.02 | 1.76 ± 0.02 |
| N=C(CCl)OCC=O | -0.51 ± 0.02 | 2.49 ± 0.02 |
| C#CO.NC(=O)CCl | 0.86 ± 0.02 | 2.51 ± 0.02 |
| N=C=CCl.O=CCO | 1.23 ± 0.02 | 3.08 ± 0.02 |
| C#CO.N=C(O)CCl | 1.38 ± 0.02 | 3.79 ± 0.03 |